Calculated reactions, lowest barriers found (gas phase, no zero-point energy; reactants and products apart; closed-shell steps only; from a machine-learned potential)

# CC[C@@H]1N[C@H](C)[C@H](Cl)SN1C
  C/C=C/N[C@H](C)[C@H](Cl)SNC   energy change 17 ± 1 kcal/mol, barrier 65 ± 1 kcal/mol
  C/C=C/N(C)S[C@@H](Cl)[C@@H](C)N   energy change 17 ± 1 kcal/mol, barrier 89 ± 1 kcal/mol
  CC[C]N[C@H](C)[C@H](Cl)SNC   energy change 49 ± 1 kcal/mol, barrier 97 ± 1 kcal/mol

# C=NC(C)(C)C(=C)NO
  C=[NH+]C(C)(C)C(=C)N[O-]   energy change 37 ± 2 kcal/mol, barrier 42 ± 2 kcal/mol  ([1,5] hydrogen shift)
  C#N.CC(C)=C(C)NO   energy change 2 ± 1 kcal/mol, barrier 45 ± 1 kcal/mol  (loss of hydrogen cyanide)
  C=NC(C)(C)/C(C)=N\O   energy change -11 ± 1 kcal/mol, barrier 56 ± 1 kcal/mol  ([1,3] hydrogen shift)

# CC(=O)[SiH2]N.O=C1N=CCO1
  CC(=O)[Si@@H](N)O[C@@H]1N=CCO1   energy change -34 ± 1 kcal/mol, barrier 30 ± 1 kcal/mol  (addition)
  CC(=O)C1(O[SiH2]N)N=CCO1   energy change -35 ± 1 kcal/mol, barrier 40 ± 2 kcal/mol

# CCC(CO)C(C)(C)OC
  C=C(C)C(CC)CO.CO   energy change 17 ± 1 kcal/mol, barrier 65 ± 1 kcal/mol  (loss of methanol)
  C=O.CCC(CO)C(C)C   energy change 14 ± 1 kcal/mol, barrier 88 ± 2 kcal/mol  (loss of formaldehyde)
  C=O.CCCC(C)(C)OC   energy change 19 ± 1 kcal/mol, barrier 92 ± 1 kcal/mol  (loss of formaldehyde)
  COC(C)(C)[C@@H]1C[C@H]1C.O   energy change 16 ± 1 kcal/mol, barrier 102 ± 1 kcal/mol  (loss of water)

# N#CC(=O)C1COC1
  C=CC(=O)C#N.C=O   energy change 5 ± 1 kcal/mol, barrier 49 ± 1 kcal/mol  (retro-[2+2] cycloaddition)
  C=C(CO)C(=O)C#N   energy change -16 ± 1 kcal/mol, barrier 73 ± 1 kcal/mol
  C1=COC1.N#CC=O   energy change 34 ± 1 kcal/mol, barrier 74 ± 1 kcal/mol
  C1=COC1.N=C=C=O   energy change 70 ± 1 kcal/mol, barrier 74 ± 1 kcal/mol
  [O-]C1=C=[NH+][C@@H]2OC[C@H]12   energy change 29 ± 1 kcal/mol, barrier 79 ± 1 kcal/mol

# CC(=N)/C=C\F.N[C@@H]1C[C@H]1CO
  C[C@@](N)(/C=C\F)OC[C@@H]1C[C@H]1N   energy change -8 ± 1 kcal/mol, barrier 40 ± 1 kcal/mol  (addition)
  CC(=N)C[C@@H](F)N[C@@H]1C[C@H]1CO   energy change -25 ± 1 kcal/mol, barrier 49 ± 1 kcal/mol  (addition)

# CC1=C([SiH3])C(Cl)SN1
  CC(=[NH+]\[S-])/C([SiH3])=C/Cl   energy change 17 ± 1 kcal/mol, barrier 54 ± 2 kcal/mol  (ring opening)
  Cc1nsc(Cl)c1[SiH3].[H][H]   energy change 9 ± 1 kcal/mol, barrier 69 ± 1 kcal/mol  (loss of hydrogen)
  CC(=N)/C([SiH3])=C(\S)Cl   energy change 7 ± 1 kcal/mol, barrier 70 ± 1 kcal/mol

# CCOC(N=O)=C(F)F
  C=C.O=NC(=O)C(F)F   energy change 12 ± 2 kcal/mol, barrier 51 ± 2 kcal/mol  (loss of ethylene)
  O/N=C1/OCCC1(F)F   energy change -40 ± 1 kcal/mol, barrier 74 ± 1 kcal/mol

# CC1=C(Cl)O[SiH2]C1C
  C[C@@H]1[SiH2][C@]1(C)C(=O)Cl   energy change 35 ± 1 kcal/mol, barrier 51 ± 1 kcal/mol  ([1,3] shift of a group)
  C[C@@H]1C(Cl)=[O+][SiH-][C@@H]1C   energy change 41 ± 1 kcal/mol, barrier 57 ± 1 kcal/mol  (hydrogen shift)
  C/C([SiH3])=C(\C)C(=O)Cl   energy change 26 ± 1 kcal/mol, barrier 64 ± 1 kcal/mol

# C/C(CN)=C(\P)C(C)C
  CC(C)[C@@H]1P[C@]1(C)CN   energy change -6 ± 1 kcal/mol, barrier 53 ± 2 kcal/mol
  CC(C)C(=P)C(C)CN   energy change -1 ± 1 kcal/mol, barrier 63 ± 1 kcal/mol  ([1,3] hydrogen shift)
  C=C(C)C(N)(P)C(C)C   energy change 2 ± 1 kcal/mol, barrier 72 ± 2 kcal/mol  ([1,3] shift of a group)
  CC(C)[C@@H](P)[C@@]1(C)CN1   energy change 10 ± 1 kcal/mol, barrier 75 ± 1 kcal/mol
  C/C=C(\P)C(C)C.C=N   energy change 22 ± 1 kcal/mol, barrier 101 ± 1 kcal/mol

# N/C(O)=C1C=CC/1=N\[SiH3]
  N=C(O)C1=C(N[SiH3])C=C1   energy change 17 ± 1 kcal/mol, barrier 25 ± 1 kcal/mol  ([1,5] hydrogen shift)
  [NH3+]/C([O-])=C1C=CC/1=N\[SiH3]   energy change 12 ± 1 kcal/mol, barrier 39 ± 1 kcal/mol  ([1,3] hydrogen shift)

# O=CN1COCC1S
  O/C=N/COCC=S   energy change 24 ± 1 kcal/mol, barrier 31 ± 1 kcal/mol
  O=CNCOCC=S   energy change 11 ± 1 kcal/mol, barrier 44 ± 1 kcal/mol
  O/C=N\COCC=S   energy change 24 ± 1 kcal/mol, barrier 54 ± 1 kcal/mol
  O=CN1C=COC1.S   energy change 21 ± 1 kcal/mol, barrier 64 ± 1 kcal/mol  (loss of hydrogen sulfide)
  C=NC(S)COC=O   energy change 9 ± 1 kcal/mol, barrier 68 ± 1 kcal/mol
  O/C=N\CO/C=C\S   energy change 21 ± 1 kcal/mol, barrier 70 ± 1 kcal/mol
  COCN(C=O)C=S   energy change 6 ± 1 kcal/mol, barrier 76 ± 1 kcal/mol
  O=CN1COCC1=S.[H][H]   energy change 21 ± 1 kcal/mol, barrier 80 ± 1 kcal/mol  (loss of hydrogen)